Calculated reaction energies (gas phase, electronic energies; machine-learned potential, ±3 kJ/mol)

# CC1=C(C=O)C(CN=O)O1

| product | reaction energy (kJ/mol) |
|---|---|
| CC(=O)/C(C=O)=C/CN=O | -76 |
| C=C1OC(CN=O)/C1=C/O | 44 |
| CC(=O)C(C=O)/C=C/N=O | -74 |